Computed reactions, easiest found (gas phase, no zero-point energy; relative to separate molecules; products apart, ions in contact; closed-shell steps only; machine-learned potential)

Reactant: C=CC(C)/C=C(\O)CC
Product: C/C=C/C(=O)CC.C=C
Barrier: 228 ± 2 kJ/mol
Reaction energy: +56 ± 2 kJ/mol

Reactant: C=CC(C)/C=C(\O)CC
Product: C=CC(C)CC(=O)CC
Barrier: 269 ± 2 kJ/mol
Reaction energy: -41 ± 2 kJ/mol

Reactant: C=CC(C)/C=C(\O)CC
Product: CCC1=CC(C)CCO1
Barrier: 280 ± 2 kJ/mol
Reaction energy: -55 ± 2 kJ/mol

Reactant: C=CC(C)/C=C(\O)CC
Product: CC/C(O)=C/C1(C)CC1
Barrier: 296 ± 2 kJ/mol
Reaction energy: +16 ± 2 kJ/mol

Reactant: C=CC(C)/C=C(\O)CC
Product: C#C.C/C=C/C(O)CC
Barrier: 325 ± 2 kJ/mol
Reaction energy: +183 ± 2 kJ/mol

Reactant: C=CC(C)/C=C(\O)CC
Product: C=CC(C)C=C=O.CC
Barrier: 386 ± 2 kJ/mol
Reaction energy: +81 ± 2 kJ/mol


Reactant: C=CN(C)/C=C1\C[SiH2]1
Product: C=C/[N+](C)=C/C1C[SiH-]1
Barrier: 138 ± 2 kJ/mol
Reaction energy: -3 ± 2 kJ/mol

Reactant: C=CN(C)/C=C1\C[SiH2]1
Product: C/C=[N+](/C)[CH-]C1=C[SiH2]1
Barrier: 141 ± 2 kJ/mol
Reaction energy: +77 ± 2 kJ/mol

Reactant: C=CN(C)/C=C1\C[SiH2]1
Product: C[C@H]1N=CC[C@@]12C[SiH2]2
Barrier: 351 ± 2 kJ/mol
Reaction energy: -111 ± 2 kJ/mol


Reactant: N=CN1CCSC1
Product: C=[N+](C=N)CC[S-]
Barrier: 248 ± 2 kJ/mol
Reaction energy: +215 ± 2 kJ/mol

Reactant: N=CN1CCSC1
Product: C#N.C1CSCN1
Barrier: 271 ± 2 kJ/mol
Reaction energy: +58 ± 2 kJ/mol

Reactant: N=CN1CCSC1
Product: N=C[NH+]1C[CH-]SC1
Barrier: 357 ± 2 kJ/mol
Reaction energy: +348 ± 2 kJ/mol


Reactant: C#CC(CF)(N=O)SC
Product: C#C/C(CF)=N/O.C=S
Barrier: 156 ± 3 kJ/mol
Reaction energy: +44 ± 3 kJ/mol

Reactant: C#CC(CF)(N=O)SC
Product: C=C=C(CF)N=O.C=S
Barrier: 179 ± 3 kJ/mol
Reaction energy: +94 ± 3 kJ/mol

Reactant: C#CC(CF)(N=O)SC
Product: CSC=C=C(CF)N=O
Barrier: 237 ± 9 kJ/mol
Reaction energy: -15 ± 3 kJ/mol

Reactant: C#CC(CF)(N=O)SC
Product: C#CC(=S)CF.CN=O
Barrier: 242 ± 3 kJ/mol
Reaction energy: +86 ± 3 kJ/mol

Reactant: C#CC(CF)(N=O)SC
Product: C#CC(F)(CSC)N=O
Barrier: 276 ± 3 kJ/mol
Reaction energy: +3 ± 3 kJ/mol


Reactant: CCCOC(Br)C=N
Product: CCC=O.N/C=C/Br
Barrier: 242 ± 2 kJ/mol
Reaction energy: +44 ± 2 kJ/mol

Reactant: CCCOC(Br)C=N
Product: Br.CCCOC=C=N
Barrier: 247 ± 2 kJ/mol
Reaction energy: +145 ± 2 kJ/mol

Reactant: CCCOC(Br)C=N
Product: CCC=O.N/C=C\Br
Barrier: 254 ± 2 kJ/mol
Reaction energy: +28 ± 2 kJ/mol

Reactant: CCCOC(Br)C=N
Product: CCCBr.N=CC=O
Barrier: 282 ± 3 kJ/mol
Reaction energy: +35 ± 2 kJ/mol

Reactant: CCCOC(Br)C=N
Product: C=CC.N=CC(O)Br
Barrier: 293 ± 2 kJ/mol
Reaction energy: +58 ± 2 kJ/mol

Reactant: CCCOC(Br)C=N
Product: CCC.N=CC(=O)Br
Barrier: 390 ± 9 kJ/mol
Reaction energy: +4 ± 2 kJ/mol


Reactant: C=C(OCN)C(C)(C)C
Product: C=N.CC(=O)C(C)(C)C
Barrier: 158 ± 3 kJ/mol
Reaction energy: +33 ± 3 kJ/mol

Reactant: C=C(OCN)C(C)(C)C
Product: C#CC(C)(C)C.NCO
Barrier: 351 ± 3 kJ/mol
Reaction energy: +140 ± 3 kJ/mol


Reactant: C=CCCON.CC[Si](C)(N)S
Product: CC[Si](C)(N)SCCCCON
Barrier: 217 ± 4 kJ/mol
Reaction energy: -86 ± 4 kJ/mol

Reactant: C=CCCON.CC[Si](C)(N)S
Product: CC[Si@](C)(S)N[C@@H](C)CCON
Barrier: 257 ± 4 kJ/mol
Reaction energy: -72 ± 4 kJ/mol

Reactant: C=CCCON.CC[Si](C)(N)S
Product: CC[Si@](C)(S)N[C@H](C)CCON
Barrier: 263 ± 4 kJ/mol
Reaction energy: -79 ± 4 kJ/mol


Reactant: C/C(=C\N)C1=CCC1S
Product: C=CC(=C/S)/C(C)=C/N
Barrier: 131 ± 3 kJ/mol
Reaction energy: -22 ± 3 kJ/mol

Reactant: C/C(=C\N)C1=CCC1S
Product: CC(=C=CCC=S)CN
Barrier: 192 ± 3 kJ/mol
Reaction energy: +68 ± 3 kJ/mol

Reactant: C/C(=C\N)C1=CCC1S
Product: C/C(=C\N)[C@]12CC[C@H]1S2
Barrier: 194 ± 3 kJ/mol
Reaction energy: +5 ± 3 kJ/mol

Reactant: C/C(=C\N)C1=CCC1S
Product: C/C=C(C=S)/C(C)=C/N
Barrier: 272 ± 3 kJ/mol
Reaction energy: -25 ± 3 kJ/mol

Reactant: C/C(=C\N)C1=CCC1S
Product: C[C@H](C=N)C1=CC[C@@H]1S
Barrier: 303 ± 3 kJ/mol
Reaction energy: +26 ± 3 kJ/mol

Reactant: C/C(=C\N)C1=CCC1S
Product: C/C(C=N)=C1/CCC1S
Barrier: 339 ± 3 kJ/mol
Reaction energy: -6 ± 3 kJ/mol

Reactant: C/C(=C\N)C1=CCC1S
Product: C/C(CN)=C1/C=CC1S
Barrier: 368 ± 3 kJ/mol
Reaction energy: +43 ± 3 kJ/mol


Reactant: CN(C)C(N)=O.OCC1CC=N1
Product: CN(C)[C@](N)(O)[C@H]1CC(CO)=N1
Barrier: 240 ± 4 kJ/mol
Reaction energy: +28 ± 4 kJ/mol


Reactant: C/C(N)=C/C(C)(F)C#CF
Product: CC(=N)/C=C(\C)C#CF.F
Barrier: 105 ± 3 kJ/mol
Reaction energy: +36 ± 3 kJ/mol

Reactant: C/C(N)=C/C(C)(F)C#CF
Product: CC(=N)[C@H]1/C(=C/F)[C@@]1(C)F
Barrier: 193 ± 3 kJ/mol
Reaction energy: -51 ± 3 kJ/mol

Reactant: C/C(N)=C/C(C)(F)C#CF
Product: C=C(N)[C@H]1/C(=C/F)[C@@]1(C)F
Barrier: 197 ± 3 kJ/mol
Reaction energy: -30 ± 3 kJ/mol

Reactant: C/C(N)=C/C(C)(F)C#CF
Product: C#CF.CC(=N)/C=C(/C)F
Barrier: 228 ± 3 kJ/mol
Reaction energy: +82 ± 3 kJ/mol


Reactant: C=CO[C@H](O)[C@@H](O)[C@@H](N)Cl
Product: C=CO[C@H](O)[C@@H](O)C=[NH2+].[Cl-]
Barrier: 112 ± 3 kJ/mol
Reaction energy: +56 ± 3 kJ/mol

Reactant: C=CO[C@H](O)[C@@H](O)[C@@H](N)Cl
Product: CC=O.N[C@@H](Cl)[C@H](O)C=O
Barrier: 166 ± 3 kJ/mol
Reaction energy: +16 ± 3 kJ/mol

Reactant: C=CO[C@H](O)[C@@H](O)[C@@H](N)Cl
Product: CC=O.NC(Cl)/C(O)=C/O
Barrier: 218 ± 3 kJ/mol
Reaction energy: +39 ± 3 kJ/mol

Reactant: C=CO[C@H](O)[C@@H](O)[C@@H](N)Cl
Product: C[C@H]1O[C@@H]([C@@H](N)Cl)[C@@H](O)O1
Barrier: 238 ± 3 kJ/mol
Reaction energy: -53 ± 3 kJ/mol

Reactant: C=CO[C@H](O)[C@@H](O)[C@@H](N)Cl
Product: C=COC(O)/C=C(\N)Cl.O
Barrier: 333 ± 3 kJ/mol
Reaction energy: +71 ± 3 kJ/mol

Reactant: C=CO[C@H](O)[C@@H](O)[C@@H](N)Cl
Product: C=CO/C(O)=C\C(N)Cl.O
Barrier: 345 ± 3 kJ/mol
Reaction energy: +74 ± 3 kJ/mol

Reactant: C=CO[C@H](O)[C@@H](O)[C@@H](N)Cl
Product: C=COC=O.NC(Cl)CO
Barrier: 385 ± 3 kJ/mol
Reaction energy: +35 ± 3 kJ/mol


Reactant: C=C(C)SO.CN(CCl)N=S
Product: C=C(CSNN(C)CCl)SO
Barrier: 69 ± 3 kJ/mol
Reaction energy: -53 ± 3 kJ/mol